Loss of hydrogen chloride, calculated reaction energy and barrier (electronic energies, gas phase; products apart; closed-shell steps only; from a machine-learned potential, ±2 kJ/mol)

(reaction energy, barrier; kJ/mol)
OC1(Cl)CCCN2CN2S1 → Cl.O=C1CCCN2CN2S1: +10, 107
N=C1C[C@H]1[C@@H](O)Cl → Cl.N=C1CC1C=O: +40, 124
C=CC(N)(Cl)C(C)=O → C=C=C(N)C(C)=O.Cl: +111, 146
C=C=NC(P)(Cl)OCC → C#C/N=C(/P)OCC.Cl: +88, 174
O=C1CC(Cl)(Cl)ON1 → Cl.O=c1cc(Cl)o[nH]1: +31, 178
C/N=C(\NO)C(C)(C)Cl → C=C(C)/C(=N/C)NO.Cl: +82, 193
CC[C@](C)(Cl)C[C@H](C)OC → C/C=C(/C)CC(C)OC.Cl: +83, 195
CC[C@H](Cl)[C@H](O)CN → C/C=C/C(O)CN.Cl: +76, 214
CC1=C(CCl)C1 → C=C1C=C1C.Cl: +85, 217
CCC(F)(Cl)CNC → CC/C(F)=C/NC.Cl: +72, 227
C[C@H]1C[C@](C)(Cl)C1=O → CC1=CC(C)C1=O.Cl: +75, 254
CPCCCCCl → C=CCCPC.Cl: +80, 255
OCC(F)(Cl)CCCl → C=CC(F)(Cl)CO.Cl: +84, 266